Loss of formaldehyde, calculated barrier (gas phase, electronic energies; closed-shell steps only)

(barrier; kJ/mol)
- CSC#COCO → C=O.CSC=C=O: 97 ± 2
- C[SiH2]/C=C/C(C)(CO)C(=O)O → C=O.C[SiH2]C/C=C(\C)C(=O)O: 175 ± 3
- C=C(Br)C(N)OC → C/C(Br)=C/N.C=O: 179 ± 2
- C[SiH2]/C=C/C(C)(CO)C(=O)O → C=O.C[SiH2]/C=C/C(C)=C(O)O: 183 ± 3
- C=C(Br)C(N)OC → C/C(Br)=C\N.C=O: 204 ± 2
- [NH2+]=C(O)CCO → C=C([NH3+])O.C=O: 227 ± 2
- [NH2+]=CCCO → C=O.CC=[NH2+]: 248 ± 2
- C[C@H](Cl)[C@@](C)(CO)/N=C/N → C/C(=N\CN)C(C)Cl.C=O: 256 ± 3
- CC(=[NH2+])CO → C=O.CC=[NH2+]: 358 ± 2
- COCC1C=C(C)CC1 → C=O.CC1=CC(C)CC1: 373 ± 8
- COCC1(C)CCCC1=O → C=O.CC1(C)CCCC1=O: 375 ± 9
- CN/C=C/CCO → C/C=C/NC.C=O: 390 ± 2
- C=C=C(C)SCCO → C=C=C(C)SC.C=O: 406 ± 2
- C=C(OC)C(C)(CC)[SiH](C)C → C=CC(C)(CC)[SiH](C)C.C=O: 442 ± 3